Calculated relative energies of isomers, eV (gas phase, no zero-point energy; best shapes found)

isomer,energy
CSC1=C(S)C(=O)CC1,0.00
OC1=C(S)C2(CC1)CS2,0.54 ± 0.03
CSC1=CCC(O)=C1S,0.71 ± 0.03
C/C=C(/SC)C(S)=C=O,1.39 ± 0.03

isomer,energy
C[C@@]1(O)C=C[C@H](CCl)C1=O,0.00
COC1=CC(CCl)C=C1O,0.68 ± 0.03
COC1=C(CCl)CC=C1O,0.79 ± 0.03
COC1=C(O)C=CC1CCl,0.94 ± 0.03
OC1=CC[C@@H](CCl)[C@]12CO2,0.94 ± 0.03
COC1C(O)=CC=C1CCl,1.03 ± 0.03
COC1(CCl)C=CC=C1O,1.09 ± 0.03

isomer,energy
S=C=NC1=COCO1,0.00
N#CSC1=COCO1,0.32 ± 0.02
[S-]N=C=C1C=[O+]CO1,1.14 ± 0.02
C1=C(C2=NS2)OCO1,1.53 ± 0.02
O=C(C1=NS1)C1CO1,1.99 ± 0.03

isomer,energy
C=C(C=C=O)C(Br)C=N,0.00
CC(=C=C=O)C(Br)C=N,0.50 ± 0.03
C=C(C#CO)C(Br)C=N,1.30 ± 0.03
CC1=C=C(O)C(=N)C1Br,1.44 ± 0.03
OC1=C=C2CN[C@@H]1[C@H]2Br,3.09 ± 0.03

isomer,energy
C=C1S/C(=N\C)CN1C,0.00
C=C1SC(NC)=CN1C,0.33 ± 0.03
C[N-]c1c[n+](C)c(C)s1,0.50 ± 0.03
C=NC(=C)SC(=C)NC,0.94 ± 0.03
C=CN(C)CC(=S)N=C,0.98 ± 0.03
C=N[C@@]12CN(C)[C@]1(C)S2,1.11 ± 0.03
[CH2-][N+]1=C(C)S/C(=N\C)C1,1.28 ± 0.03
C/N=C1/CN(C)[C]CS1,1.39 ± 0.03
C=C(S)N(C)C=C=NC,1.63 ± 0.03

isomer,energy
CC(O)NC=S,0.00
CC(O)/N=C/S,0.61 ± 0.02
C[C@@H]1N[C@H](S)O1,1.25 ± 0.02

isomer,energy
C/C=C(\O)C(=O)CC,0.00
CC/C=C(\O)C(C)=O,0.01 ± 0.01
C[C@@H]1CC[C@]1(O)C=O,0.67 ± 0.01
C[C@@H]1[C@H](C)[C@@]1(O)C=O,0.80 ± 0.01
CCC(C)C(O)=C=O,1.14 ± 0.01

isomer,energy
C/C(F)=N\CN(C)C,0.00
C=C(F)[N-]C[NH+](C)C,1.52 ± 0.03
C/C(F)=N\[CH-][NH+](C)C,2.06 ± 0.02

isomer,energy
COC(S)C(C)=S,0.00
C=C(S)C(S)OC,0.19 ± 0.02
COC([S-])C(C)=[SH+],1.86 ± 0.02

isomer,energy
CC1(C)BCCC1(C)Cl,0.00
C[C@@H]1BC(C)(C)[C@@]1(C)Cl,0.92 ± 0.03
BC(C)(C)C(C)(Cl)C=C,1.31 ± 0.03